Calculated reactions, lowest barriers found (electronic energies, gas phase; reactants and products apart; closed-shell steps only; machine-learned potential)

reactant: [BH3-]O/C(CN(C)C)=[S+]\C
product: CSC1C[N+](C)(C)[BH2-]O1
barrier: 0.93 ± 0.03 eV
reaction energy: -1.76 ± 0.03 eV

reactant: [BH3-]O/C(CN(C)C)=[S+]\C
product: BOC(=S)CN(C)C.C
barrier: 2.60 ± 0.03 eV
reaction energy: -0.53 ± 0.03 eV

reactant: [BH3-]O/C(CN(C)C)=[S+]\C
product: C=NC.[BH3-][OH+]C(=C)SC
barrier: 2.85 ± 0.03 eV
reaction energy: 1.72 ± 0.03 eV

reactant: CN=C=CN.O[C@@H]1CO[C@H]1S
product: C/N=C(/CN)O[C@@H]1CO[C@H]1S
barrier: 1.34 ± 0.03 eV
reaction energy: -1.53 ± 0.03 eV

reactant: CC1CSC(Br)=C(O)C1
product: C=C(O)C(=S)Br.C=CC
barrier: 2.48 ± 0.03 eV
reaction energy: 1.70 ± 0.03 eV

reactant: CC1CSC(Br)=C(O)C1
product: C[C@@H]1CS[C@@H](Br)C(=O)C1
barrier: 2.60 ± 0.03 eV
reaction energy: -0.33 ± 0.03 eV

reactant: CC1CSC(Br)=C(O)C1
product: C=C(C)CC(O)C(=S)Br
barrier: 3.46 ± 0.03 eV
reaction energy: 0.86 ± 0.03 eV

reactant: CC1CSC(Br)=C(O)C1
product: C=C(O)C(Br)S/C=C/C
barrier: 3.79 ± 0.03 eV
reaction energy: 1.06 ± 0.03 eV

reactant: CC1CSC(Br)=C(O)C1
product: CC(C)CSC(Br)=C=O
barrier: 4.26 ± 0.03 eV
reaction energy: 0.89 ± 0.03 eV

reactant: C#Cn1cccn1.CCCOCF
product: CC(C[C]n1cccn1)COCF
barrier: 2.46 ± 0.04 eV
reaction energy: -0.01 ± 0.04 eV

reactant: C#Cn1cccn1.CCCOCF
product: FCO[C@@H]1CC[C@@H](n2cccn2)C1
barrier: 3.18 ± 0.04 eV
reaction energy: -2.78 ± 0.04 eV

reactant: C#Cn1cccn1.CCCOCF
product: C#CN1NC=C[C@@H]1[C@H](CC)OCF
barrier: 3.47 ± 0.04 eV
reaction energy: 0.48 ± 0.04 eV

reactant: CC(C)=CN(C)C=O
product: C/N=C/C(C)(C)C=O
barrier: 2.35 ± 0.02 eV
reaction energy: 0.47 ± 0.02 eV

reactant: CC(C)=CN(C)C=O
product: C=C(C)[C@@H]1[C@H](O)N1C
barrier: 2.54 ± 0.02 eV
reaction energy: 1.41 ± 0.02 eV

reactant: CC(C)=CN(C)C=O
product: CN1[C@@H]2OC(C)(C)[C@@H]21
barrier: 3.50 ± 0.03 eV
reaction energy: 2.07 ± 0.02 eV

reactant: CC(C)=CN(C)C=O
product: CC(C)(C)/C=N\C=O
barrier: 3.68 ± 0.09 eV
reaction energy: 0.21 ± 0.02 eV

reactant: C=C(Cl)N(C)P.CN/C=C/CS
product: CN/C=C/CSCC(Cl)N(C)P
barrier: 3.00 ± 0.04 eV
reaction energy: -1.10 ± 0.04 eV